[R]C=CC=C with water (addition): calculated barriers for 5 substituents R (electronic energies, gas phase; relative to separate molecules; closed-shell steps only; lowest routes found; ±1.5 kJ/mol)

R = allyl: C=C/C=C/CC=C.O → C=CCC(O)CC=C

barrier relative to R = H, reaction energy (kJ/mol)
H: 0, -37
chloro: 5, -59
cyclobutyl: -11, -35
allyl: -12, -41
trifluoromethyl: 13, -42
(R = H: 251 kJ/mol)